Calculated reactions, lowest barriers found (gas phase, no zero-point energy; reactants and products apart; closed-shell steps only; from a machine-learned potential)

reaction, reaction energy, barrier (kcal/mol)
C/C=C(\C)C(C)(N)N(C)C>>C.C/C=C(\C)C(=N)N(C)C,3.5 ± 0.7,75.0 ± 0.7
C/C=C(\C)C(C)(N)N(C)C>>CC[C@@]1(C)N[C@]1(C)N(C)C,6.2 ± 0.7,77.4 ± 0.7
N=C=NCOc1ccccc1>>C=NC(=N)C1C=CC=CC1=O,16.9 ± 0.8,42.1 ± 0.8
N=C=NCOc1ccccc1>>C=NC#N.Oc1ccccc1,13.6 ± 0.8,49.4 ± 0.8
N=C=NCOc1ccccc1>>N=C1[C@@H]2C=C[C@H]3C(=C2)OCN13,58.0 ± 0.8,79.4 ± 0.8
N=C=NCOc1ccccc1>>N=C=NC=O.c1ccccc1,2.0 ± 0.8,100.9 ± 0.9
C=COC.COC(=O)CN=C=N>>COC(=O)CN(C#N)C(C)OC,-24.8 ± 0.8,29.2 ± 0.8
CCN=C=N.P>>CC/N=C(/N)P,-20.7 ± 0.4,47.9 ± 0.4
CCN=C=N.P>>CCNC(=N)P,-21.6 ± 0.4,51.2 ± 0.5
CCN=C=N.P>>CCN(P)C=N,-23.5 ± 0.4,55.6 ± 0.4
CCN=C=N.P>>CC/N=C/NP,-24.3 ± 0.4,57.6 ± 0.4
CCN=C=N.P>>CCN=C=NP.[H][H],8.9 ± 0.4,78.6 ± 0.4
CC#[O+]>>C1=[O+]C1,55.7 ± 0.2,88.0 ± 2.0
CC#[O+]>>C=C=[OH+],42.5 ± 0.2,102.5 ± 0.2
CS.N=C=NCCO>>CS/C(N)=N\CCO,-23.6 ± 0.6,32.4 ± 0.6